Ring closure (ring of 4), calculated reaction energy (electronic energies, gas phase; closed-shell steps only; from a machine-learned potential, ±0.02 eV)

(reaction energy; eV)
C=NC(=C=O)CN → NCC1=NCC1=O: -0.24
C=CC1=C(C)ONCS1 → CC12CC=C1SCNO2: 0.56
C=C(OC)N(C)N=S → COC1=[N+](C)N([S-])C1: 1.35
C=CC(=C)OC(=S)Br → S=C(Br)OC1=CCC1: 0.37
C=N/C=C\C=C(C)C → CC(C)=CC1C=NC1: 0.47
C=C1C=CNC[SiH2]1 → C1=C2CC1NC[SiH2]2: 2.08